Retro-[4+2] cycloaddition, calculated (electronic energies, gas phase; products apart; closed-shell steps only; ±0.6 kcal/mol)

(reaction energy; kcal/mol)
CC1=C=NC(=O)C(=S)O1>>CC#CN=C=O.O=C=S  -48.9
C=C1CONC(F)=C1C>>C=C=C(C)C(=N)F.C=O  -0.9
C[C@@]1(F)C=CO[C@H](N)C1>>C/C(F)=C\C=O.C=CN  32.7
C[C@@]1(F)C=CO[C@H](N)C1>>C/C(F)=C/C=O.C=CN  32.3
CC1O/C(=C/Br)C(F)=C=C1S>>CC=O.FC(=C=CBr)C#CS  23.1
N#CC1=CSCCC1>>C=C.C=C(C#N)C=S  49.2